Calculated reactions and barriers (gas phase, no zero-point energy; reactants and products apart; closed-shell steps only; ±0.7 kcal/mol)

reactant: CO[C:1](ON)([CH3:2])[O:3]N
product: CO[C:1](ON)=[CH2:2].N[OH:3]
bonds: broken C1–O3, C2–H4; formed O3–H4
barrier: 56.1 kcal/mol
reaction energy: 26.3 kcal/mol

reactant: C[C:3](ON)([O:2][CH3:1])[O:4][NH2:5]
product: C[C:3](ON)=[O:2].[CH3:1][NH2+:5][O-:4]
bonds: broken C1–O2, C3–O4; formed C1–N5
barrier: 68.2 kcal/mol
reaction energy: 11.6 kcal/mol

---

reactant: S[C@@H]1CCB[C@@:3]1(C=[O:4])[CH2:2][CH3:1]
product: SC1CCB/[C:3]1=C/[OH:4].[CH2:1]=[CH2:2]
bonds: broken C1–H5, C2–C3; formed O4–H5
barrier: 56.3 kcal/mol
reaction energy: 23.2 kcal/mol

reactant: CC[C@:1]1(C=[O:2])BC[CH2:3][C@H:4]1S
product: CC/[C:1](BC/[CH:3]=[CH:4]/S)=C/[OH:2]
bonds: broken C1–C4, C3–H5; formed O2–H5
barrier: 56.3 kcal/mol
reaction energy: 15.1 kcal/mol

reactant: CC[C@]1(C=O)[BH:1]C[CH2:2][C@H:3]1[SH:4]
product: CCC1(C=O)[BH-:1]([SH2+:4])C[CH:2]=[CH:3]1
bonds: broken C2–H5, C3–S4; formed B1–S4, S4–H5
barrier: 67.8 kcal/mol
reaction energy: 9.2 kcal/mol

reactant: CC[C@:1]1([CH:2]=O)BCC[C@H]1S
product: CC[C@@H:1]1BCC[C@H]1S.[O+]#[C-:2]
bonds: broken C1–C2, C2–H3; formed C1–H3
barrier: 69.5 kcal/mol
reaction energy: 1.4 kcal/mol

---

reactant: CC[C@H](S)[C@@H:1](CC)[CH2:2][NH2:3]
product: CCC(S)[C:1](CC)=[CH2:2].[NH3:3]
bonds: broken C1–H4, C2–N3; formed N3–H4
barrier: 71.5 kcal/mol
reaction energy: 12.1 kcal/mol

reactant: CC[C@@H:1]([SH:2])[C@H:3](CC)CN
product: CC[CH2:3]CN.CC[CH:1]=[S:2]
bonds: broken C1–C3, S2–H4; formed C3–H4
barrier: 76.9 kcal/mol
reaction energy: 22.1 kcal/mol

reactant: CC[C@H](CN)[C@@H:2]([CH2:1]C)[SH:3]
product: CCC(CN)[CH:2]=[S:3].C[CH3:1]
bonds: broken C1–C2, S3–H4; formed C1–H4
barrier: 81.8 kcal/mol
reaction energy: 20.9 kcal/mol

reactant: CC[C@@H](CN)[C@H:3]([CH2:2][CH3:1])[SH:4]
product: CC[C@@H](CN)[C@H:3]([CH3:1])[CH2:2][SH:4]
bonds: broken C1–C2, C3–S4; formed C1–C3, C2–S4
barrier: 91.4 kcal/mol
reaction energy: 2.2 kcal/mol

reactant: CC[C@H](S)[C@@H:1]([CH2:2]C)[CH2:3][NH2:4]
product: CC[C@H](S)[C@@H:1]([CH2:3][CH2:2]C)[NH2:4]
bonds: broken C1–C2, C3–N4; formed C1–N4, C2–C3
barrier: 119.7 kcal/mol
reaction energy: -1.9 kcal/mol

---

reactant: O=CSC[C:4]#[N:3].OC(O)[CH2:1]C=[S:2]
product: O=CSC[C:4]([S:2]/C=[CH:1]/C(O)O)=[NH:3]
bonds: broken C1–H5; formed S2–C4, H5–N3
barrier: 29.8 kcal/mol
reaction energy: -10.2 kcal/mol

reactant: O=CS[CH2:4]C#[N:3].OC(O)C[CH:1]=[S:2]
product: O=CS[CH:4]=C=[N:3][S:2][CH2:1]CC(O)O
bonds: broken C4–H5; formed C1–H5, S2–N3
barrier: 38.6 kcal/mol
reaction energy: 9.3 kcal/mol

reactant: O=CSC[C:3]#[N:2].OC(CC=S)[OH:1]
product: O=CSC[C:3]([O:1]C(O)CC=S)=[NH:2]
bonds: broken O1–H4; formed O1–C3, H4–N2
barrier: 56.9 kcal/mol
reaction energy: -12.6 kcal/mol

---

reactant: C=C(NN)[C:1](C)([OH:2])[Cl:3]
product: C=C(NN)[C:1](C)=[O:2].[ClH:3]
bonds: broken C1–Cl3, O2–H4; formed Cl3–H4
barrier: 28.9 kcal/mol
reaction energy: 5.3 kcal/mol

reactant: C[C:3](C(=[CH2:1])[NH:2]N)([OH:4])[Cl:5]
product: C[C:3](/C([CH3:1])=[N:2]/N)=[O:4].[ClH:5]
bonds: broken N2–H6, C3–Cl5, O4–H7; formed C1–H7, Cl5–H6
barrier: 38.2 kcal/mol
reaction energy: -5.9 kcal/mol

reactant: CC(O)(Cl)C(=[CH2:1])[NH:2]N
product: CC(O)(Cl)/C([CH3:1])=[N:2]\N
bonds: broken N2–H3; formed C1–H3
barrier: 61.0 kcal/mol
reaction energy: -6.5 kcal/mol

reactant: CC(O)(Cl)C(N[NH2:2])=[CH2:1]
product: CC(O)(Cl)/C(=[NH+]\[NH-:2])[CH3:1]
bonds: broken N2–H3; formed C1–H3
barrier: 74.0 kcal/mol
reaction energy: 9.1 kcal/mol

reactant: C=C(NN)[C:1](Cl)([CH3:2])[OH:3]
product: C=C(NN)[C:1](Cl)=[CH2:2].[OH2:3]
bonds: broken C1–O3, C2–H4; formed O3–H4
barrier: 85.0 kcal/mol
reaction energy: 20.3 kcal/mol

---

reactant: C=C1[O:1]/[C:2]1=N/CN
product: C=C([O-:1])[C:2]#[N+]CN
bonds: broken O1–C2
barrier: 9.6 kcal/mol
reaction energy: -2.4 kcal/mol

reactant: C=[C:1]1/C(=N\[CH2:3]N)[O:2]1
product: C=[CH:1]C(/N=[CH:3]/N)=[O:2]
bonds: broken C1–O2, C3–H4; formed C1–H4
barrier: 29.9 kcal/mol
reaction energy: -58.4 kcal/mol

---

reactant: CC[C:1](CF)([NH2:2])[O:3]CSN
product: CC[C:1](CF)=[NH:2].NSC[OH:3]
bonds: broken C1–O3, N2–H4; formed O3–H4
barrier: 49.5 kcal/mol
reaction energy: 13.7 kcal/mol

reactant: CC[C:1](N)([CH2:2]F)[O:3]CSN
product: CC/[C:1](N)=[CH:2]\F.NSC[OH:3]
bonds: broken C1–O3, C2–H4; formed O3–H4
barrier: 57.6 kcal/mol
reaction energy: 18.3 kcal/mol

reactant: CC[C:1](OCSN)([NH2:2])[CH2:3]F
product: CC[C:1](OCSN)=[NH:2].F[CH3:3]
bonds: broken C1–C3, N2–H4; formed C3–H4
barrier: 87.5 kcal/mol
reaction energy: 10.9 kcal/mol

---

reactant: C[C@H](F)[C@@:2](CCO)([C@@H:1](C)F)[Br:3]
product: CC(F)/[C:2](CCO)=[C:1](/C)F.[BrH:3]
bonds: broken C1–H4, C2–Br3; formed Br3–H4
barrier: 52.6 kcal/mol
reaction energy: 19.1 kcal/mol

reactant: C[C@H](F)[C@@](Br)(CCO)[C@@H:2]([CH3:1])[F:3]
product: C[C@H](F)[C@@](Br)(CCO)[CH:2]=[CH2:1].[FH:3]
bonds: broken C1–H4, C2–F3; formed F3–H4
barrier: 64.5 kcal/mol
reaction energy: 15.2 kcal/mol

reactant: C[C@H](F)[C@](Br)([C@@H](C)F)[CH2:1][CH2:2][OH:3]
product: C[C@H](F)[C@](Br)([C@@H](C)F)[CH:1]=[CH2:2].[OH2:3]
bonds: broken C1–H4, C2–O3; formed O3–H4
barrier: 66.0 kcal/mol
reaction energy: 13.4 kcal/mol

reactant: C[C@@H](F)[C@@:1](CCO)([Br:2])[C@@H:3](F)[CH3:4]
product: C[C@@H](F)[C@@:1](CCO)([C@H:3](F)[Br:2])[CH3:4]
bonds: broken C1–Br2, C3–C4; formed C1–C4, Br2–C3
barrier: 77.6 kcal/mol
reaction energy: 3.7 kcal/mol

reactant: C[C@H](F)[C@](Br)([C@@H](C)F)[CH2:1][CH2:2][OH:3]
product: C[C@H](F)[C@](Br)([C@@H](C)F)[CH3:1].[CH2:2]=[O:3]
bonds: broken C1–C2, O3–H4; formed C1–H4
barrier: 96.8 kcal/mol
reaction energy: 15.4 kcal/mol

reactant: C[C@H](F)[C@:1](Br)([C@@H](C)F)[CH2:2][CH2:3]O
product: C[C@H](F)[C@:1](Br)([C@@H](C)F)[C@@H:3](O)[CH3:2]
bonds: broken C1–C2, C3–H4; formed C1–C3, C2–H4
barrier: 113.9 kcal/mol
reaction energy: -2.6 kcal/mol